Calculated reactions (gas phase, electronic energies; products apart; from a machine-learned potential, ±0.6 kcal/mol)

C[C:3](=O)[NH:2]C(CCl)=[O:1]>>C[C:3](=O)[O:1]C(CCl)=[NH:2]
broken N2–C3; formed O1–C3
ΔE 16.6 kcal/mol, barrier 40.0 kcal/mol

CC([NH:1]C(=O)CCl)=[O:2]>>C/C(=[N:1]\C(=O)CCl)[OH:2]
broken N1–H3; formed O2–H3
ΔE 13.8 kcal/mol, barrier 44.9 kcal/mol

CC(=O)NC([CH2:1]Cl)=[O:2]>>CC(=O)N/C(=[CH:1]\Cl)[OH:2]
broken C1–H3; formed O2–H3
ΔE 14.6 kcal/mol, barrier 69.3 kcal/mol

O=C(CCl)NC([CH3:1])=[O:2]>>O=C(CCl)NC(=[CH2:1])[OH:2]
broken C1–H3; formed O2–H3
ΔE 19.5 kcal/mol, barrier 73.9 kcal/mol

CC(=O)[NH:3][C:1](=O)[CH2:2]Cl>>CC(=O)[N:3]=[C:1]=O.Cl[CH3:2]
broken C1–C2, N3–H4; formed C2–H4
ΔE 18.8 kcal/mol, barrier 89.9 kcal/mol

O=C(CCl)[NH:1][C:2](=O)[CH3:3]>>O=C(CCl)[N:1]=[C:2]=O.[CH4:3]
broken N1–H4, C2–C3; formed C3–H4
ΔE 21.1 kcal/mol, barrier 90.5 kcal/mol